Lowest calculated barriers found (gas phase, no zero-point energy; products apart; closed-shell steps only; from a machine-learned potential, ±0.7 kcal/mol)

reaction, reaction energy, barrier (kcal/mol)
CCOC(=S)C(C)(C)C=O>>C=C.CC(C)(C=O)C(O)=S,19.1,67.2
CCOC(=S)C(C)(C)C=O>>CCOC1SC(=O)C1(C)C,-5.0,68.6
CCOC(=S)C(C)(C)C=O>>C=C(C)C(=S)OCC.C=O,29.6,70.1
CCOC(=S)C(C)(C)C=O>>CC(C)([C]S)C=O.CC=O,68.6,85.7
CCOC(=S)C(C)(C)C=O>>C.CCOC(=S)C(C)=C=O,13.4,90.0